Lowest calculated barriers found (electronic energies, gas phase; from a machine-learned potential, ±0.6 kcal/mol)

# C=C1CC(C)(C)NCN1
→ C=NC(C)(C)CC(C)=N: barrier 54.6 kcal/mol, ΔE 10.3 kcal/mol
→ CC1=NCNC(C)(C)C1: barrier 61.0 kcal/mol, ΔE -6.8 kcal/mol  ([1,3] hydrogen shift)
→ C=NC(C)(C)CC(=C)N: barrier 66.0 kcal/mol, ΔE 11.6 kcal/mol
→ C=C(C)NCNC(=C)C: barrier 70.5 kcal/mol, ΔE 14.4 kcal/mol
→ C=C(C)CC(=C)NCN: barrier 73.2 kcal/mol, ΔE 13.3 kcal/mol
→ CC12CC[C-](C1)[NH2+]CN2: barrier 95.8 kcal/mol, ΔE 59.5 kcal/mol